Isomers, calculated energies in kJ/mol (gas phase, no zero-point energy; best shapes found)

CN(C)/C=N/S  0
C/N=C/N(C)S  3 ± 2
CN(C)/C=[NH+]/[S-]  35 ± 2
CN(C)CN=S  110 ± 9

C=C(C)[Si](C)(O)CC  0
CC[Si@@H]1OCC[C@H]1C  40 ± 2
C=C(C)[SiH](CC)OC  101 ± 2
CC[Si@@]1(OC)C[C@H]1C  160 ± 2